Addition, calculated reaction energy and barrier (gas phase, no zero-point energy; relative to separate molecules; closed-shell steps only; machine-learned potential)

(reaction energy, barrier; kJ/mol)
CNC(C)N=S.O=C(S)NCO | CNC(C)NSOC(=S)NCO | -77 ± 9 | 23 ± 9
C=CNC(C)Cl.OC#CC1CC1 | C[C@H](Cl)N[C@@H](C)C(=C=O)C1CC1 | -212 ± 4 | 32 ± 4
C1=C(C2=NC2)N1.C=CNC(F)F | FC(F)NCCC1(C2=NC2)C=N1 | -242 ± 4 | 38 ± 4
Cn1oc(N)nc1=S.N#CCC#N | CN1OC(N)=NC1(S)N=C=CC#N | +91 ± 4 | 137 ± 4
CC(O)/C=C/F.N#CC=O | C/C(O)=C\C(F)C(=N)C=O | -94 ± 3 | 137 ± 3
NOC/C=N/S.OC(O)S | NOC[C@H](NS)O[C@@H](O)S | -52 ± 3 | 165 ± 3
O=N/C(Cl)=C/O.Oc1cnoc1 | O=N[C@](Cl)(CO)[C@H]1ON=CC1=O | -38 ± 4 | 170 ± 4
C=C[SiH](C)S.CCC1=C(S)C1 | CCC1=C(S[C@H](C)[Si@@H](C)S)C1 | -107 ± 3 | 186 ± 9
CC#CCN.NC1(P)CC1 | C/C=C(\CN)PC1(N)CC1 | -159 ± 3 | 211 ± 3
CCC(S)C=O.CP(S)OC=S | CCC(C=O)SSCOP(C)S | -63 ± 4 | 241 ± 4
C=CCC(=N)N.CN1C=C1CO | CN1C=C1COCCCC(=N)N | -57 ± 4 | 241 ± 4
CC(S)CC#N.[BH2-]1C2N=C[NH+]12 | CC(S)CC(=N)[N+]12[BH2-]C1N=C2 | -28 ± 3 | 253 ± 3
C=C1CC1=N.SC[SiH]1CO1 | NC1=C(C[C@H]2O[Si@@H]2CS)C1 | -107 ± 3 | 264 ± 3
C=CC(Cl)=C=O.ON1CC1Cl | C/C=C(\Cl)C(=O)[C@H]1[C@H](Cl)N1O | -139 ± 3 | 292 ± 9
C1=NCCC1.C=C(F)ONC | CNOC(F)CC1=NCCC1 | -137 ± 3 | 374 ± 3